Computed barriers and reaction energies (gas phase, electronic energies; reactants and products apart; closed-shell steps only)

O=C=NCc1ccc([C:1]#[N:2])cc1.[OH2:3]>>O=C=NCc1ccc([C:1](=[NH:2])[OH:3])cc1
broken O3-H4; formed C1-O3, N2-H4
barrier 231 ± 4 kJ/mol   reaction energy -40 ± 4 kJ/mol

N#C[c:1]1ccc(CN=C=O)c[cH:2]1.[OH2:3]>>N#C[C:1]1([OH:3])C=CC(CN=C=O)=C[CH2:2]1
broken O3-H4; formed C1-O3, C2-H4
barrier 321 ± 4 kJ/mol   reaction energy 104 ± 4 kJ/mol

---

BrC(C1=[N:4]C1)=[CH2:3].CS[CH:1]=[S:2]>>CS[CH:1]1[S:2][N:4]2CC2=C(Br)[CH2:3]1
formed C1-C3, S2-N4
barrier 103 ± 3 kJ/mol   reaction energy -51 ± 3 kJ/mol

C=C(Br)C1=[N:3][CH2:4]1.CS[CH:1]=[S:2]>>C=C(Br)C1=[CH:4][N:3]1[CH:1](SC)[SH:2]
broken C4-H5; formed C1-N3, S2-H5
barrier 147 ± 3 kJ/mol   reaction energy 84 ± 3 kJ/mol

BrC(=[CH2:3])[C:4]1=N[CH2:5]1.CS[CH:1]=[S:2]>>CS[CH:1]1[S:2][CH2:3]C(Br)=[C:4]=N[CH2:5]1
broken C4-C5; formed C1-C5, S2-C3
barrier 167 ± 3 kJ/mol   reaction energy -95 ± 3 kJ/mol

C=C(Br)C1=[N:3][CH2:4]1.CS[CH:1]=[S:2]>>C=C(Br)C1=[CH:4][N:3]1[S:2][CH2:1]SC
broken C4-H5; formed C1-H5, S2-N3
barrier 179 ± 3 kJ/mol   reaction energy 97 ± 3 kJ/mol

---

C[S:1][C:2]1(C#N)CC[NH:3]1>>C[SH:1].N#C[C:2]1=[N:3]CC1
broken S1-C2, N3-H4; formed S1-H4
barrier 222 ± 2 kJ/mol   reaction energy 84 ± 2 kJ/mol

CS[C:1]1(C#N)[CH2:2][CH2:3][NH:4]1>>CS[C:1](C#N)=[CH2:2].[CH2:3]=[NH:4]
broken C1-N4, C2-C3
barrier 266 ± 9 kJ/mol   reaction energy 61 ± 2 kJ/mol

CS[C:1]1(C#[N:2])N[CH2:4][CH2:3]1>>CS[C:1](=C=[NH:2])N[CH:4]=[CH2:3]
broken C1-C3, C4-H5; formed N2-H5
barrier 364 ± 3 kJ/mol   reaction energy 83 ± 2 kJ/mol

---

C=N[C@@]1(F)OC[C@:1]12N[C@:2]2(C)F>>C=NC1(F)OC/[C:1]1=[NH+]/[C-:2](C)F
broken C1-C2
barrier 187 ± 3 kJ/mol   reaction energy 118 ± 3 kJ/mol

C[C@@]1(F)[C@@:3]2(CO[C@:2]2(F)N=[CH2:1])[NH:4]1>>CC1(F)[C:3](CO/[C:2](F)=N/[CH3:1])=[N:4]1
broken C2-C3, N4-H5; formed C1-H5
barrier 261 ± 3 kJ/mol   reaction energy -20 ± 3 kJ/mol

C=N[C@@:1]1(F)OC[C@:2]12[NH:3][C@:4]2(C)F>>C=N[C@@:1]1(F)OC[C:2](=[NH:3])[C@:4]1(C)F
broken C1-C2, N3-C4; formed C1-C4
barrier 268 ± 9 kJ/mol   reaction energy -137 ± 3 kJ/mol

C=N[C@@:1]1(F)[O:2][CH2:3][C@:4]12N[C@]2(C)F>>C=N[C:1](F)=[O:2].CC1(F)N[C:4]1=[CH2:3]
broken C1-C4, O2-C3
barrier 278 ± 3 kJ/mol   reaction energy 24 ± 3 kJ/mol

C=N[C@@]1(F)OC[C@]12[NH:1][C@@:2]2(F)[CH3:3]>>C=N[C@@]1(F)OC[C@@]1([NH2:1])[C:2](F)=[CH2:3]
broken N1-C2, C3-H4; formed N1-H4
barrier 295 ± 3 kJ/mol   reaction energy -33 ± 3 kJ/mol

---

C[PH:1][C@:2]1(C)[C@H](F)C[O:4][NH:3]1>>C[PH:1][O:4]CC(F)[C:2](C)=[NH:3]
broken P1-C2, N3-O4; formed P1-O4
barrier 259 ± 9 kJ/mol   reaction energy -153 ± 3 kJ/mol

CP[C@@]1(C)NO[CH2:1][C@H:2]1[F:3]>>CPC1(C)NO[CH:1]=[CH:2]1.[FH:3]
broken C1-H4, C2-F3; formed F3-H4
barrier 266 ± 3 kJ/mol   reaction energy 43 ± 3 kJ/mol

CP[C@:1]1([CH3:2])[C@H](F)CO[NH:3]1>>CP[C:1](C(F)CO[NH2:3])=[CH2:2]
broken C1-N3, C2-H4; formed N3-H4
barrier 293 ± 3 kJ/mol   reaction energy 70 ± 3 kJ/mol

C[PH:1][C@:2]1(C)[C@H](F)CO[NH:3]1>>C[C:2]1=[N:3]OCC1F.C[PH2:1]
broken P1-C2, N3-H4; formed P1-H4
barrier 344 ± 3 kJ/mol   reaction energy 42 ± 3 kJ/mol

---

BrC([C@H:3]1CS[C@@H:2]1[OH:1])=[S:4]>>Br/C(=[CH:3]\CS[CH:2]=[O:1])[SH:4]
broken O1-H5, C2-C3; formed S4-H5
barrier 146 ± 3 kJ/mol   reaction energy -23 ± 2 kJ/mol

O[C@H:1]1[S:2][CH2:3][C@@H:4]1C(=S)Br>>O[CH:1]=[S:2].S=C(Br)[CH:4]=[CH2:3]
broken C1-C4, S2-C3
barrier 185 ± 3 kJ/mol   reaction energy 55 ± 2 kJ/mol

S=C(Br)[C@H]1C[S:3][C@@H:2]1[OH:1]>>S=C(Br)C(C[SH:3])[CH:2]=[O:1]
broken O1-H4, C2-S3; formed S3-H4
barrier 188 ± 2 kJ/mol   reaction energy -4 ± 2 kJ/mol

O[C@H]1SC[C@@H:1]1[C:2](=S)[Br:3]>>OC1SC[C:1]1=[C:2]=S.[BrH:3]
broken C1-H4, C2-Br3; formed Br3-H4
barrier 199 ± 2 kJ/mol   reaction energy 105 ± 2 kJ/mol

O[C@H:1]1[S:2][CH2:3][C@@H:4]1C(=S)Br>>O/[CH:1]=[CH:4]/C(=S)Br.[S:2]=[CH2:3]
broken C1-S2, C3-C4
barrier 227 ± 2 kJ/mol   reaction energy 104 ± 2 kJ/mol